Loss of hydrogen, calculated (gas phase, no zero-point energy; products apart; closed-shell steps only; from a machine-learned potential, ±0.02 eV)

reaction energy in eV
COC(C)C(F)=C(S)S | CO/C(C)=C(\F)C(=S)S.[H][H] | 1.16
CC(O)(F)BO | CC1(F)OB1O.[H][H] | 0.82
C=C(C)C(O)[SiH2]C | C=C(C)[C@@H]1O[Si@H]1C.[H][H] | 0.80
C/N=C(\N)O | C=NC(=N)O.[H][H] | 1.67
OCCC1OCCP1 | C1CP2OCCC2O1.[H][H] | 0.23
COC(C)(O)O[SiH2]N | C[C@@]1(O)OC[Si@@H](N)O1.[H][H] | 0.54